Lowest calculated barriers found (gas phase, electronic energies; products apart; from a machine-learned potential)

reaction, reaction energy, barrier (kJ/mol)
N[C@H]1CCB(O)[C@@H](N)C1>>NC1CC[B-](O)(C=[NH2+])C1,125 ± 3,145 ± 3
N[C@H]1CCB(O)[C@@H](N)C1>>C=C[C@H](N)C[C@H](N)BO,139 ± 3,255 ± 3
N[C@H]1CCB(O)[C@@H](N)C1>>N[C@H]1C[C@@H]([NH3+])[CH-]CB1O,325 ± 3,340 ± 3
N[C@H]1CCB(O)[C@@H](N)C1>>CC(N)CCB(O)C=N,70 ± 3,464 ± 3
NP/N=C\F>>C#N.NPF,-31 ± 1,199 ± 2
C/C(N)=C(/O)SCBr>>CC(N)=C=O.SCBr,122 ± 2,228 ± 3
C/C(N)=C(/O)SCBr>>C[C@]1(N)S[C@]1(O)CBr,-17 ± 2,269 ± 2
C[C@]12C(=O)O[C@H]1C2=S>>CC(=C=O)C(=S)C=O,-133 ± 2,9 ± 2
C[C@]12C(=O)O[C@H]1C2=S>>CC1=CC1=S.O=C=O,-94 ± 2,153 ± 3
C[C@]12C(=O)O[C@H]1C2=S>>CC(=C=O)C1OC1=S,-13 ± 2,162 ± 3
C[C@]12C(=O)O[C@H]1C2=S>>CC1=CC(=S)OC1=O,-233 ± 3,195 ± 9